Reactions found by calculation (gas phase, electronic energies; reactants and products apart)

C[CH:1](C)[NH:2][O:3]C1=[CH:4]C1>>C1C(=[O:3])[CH2:4]1.C[C:1](C)=[NH:2]
broken C1–H5, N2–O3; formed C4–H5
Ea = 27.5 ± 0.6 kcal/mol   ΔE = -47.9 ± 0.6 kcal/mol

CC(C)[NH:1][O:2][C:3]1=[CH:4][CH2:5]1>>CC(C)[NH+:1]([O-:2])[CH2:5][C:3]#[CH:4]
broken O2–C3, C4–C5; formed N1–C5
Ea = 47.9 ± 0.6 kcal/mol   ΔE = -3.8 ± 0.6 kcal/mol

* * *

O=C(O)C[CH:1]=[C:2]=O.[SiH4:3]>>O=C(O)C[CH:1]([CH:2]=O)[SiH3:3]
broken Si3–H4; formed C1–Si3, C2–H4
Ea = 28.1 ± 0.6 kcal/mol   ΔE = -31.7 ± 0.6 kcal/mol

O=C=CC[C:1](O)=[O:2].[SiH4:3]>>O=C=CC[CH:1](O)[O:2][SiH3:3]
broken Si3–H4; formed C1–H4, O2–Si3
Ea = 40.1 ± 0.6 kcal/mol   ΔE = -25.0 ± 0.6 kcal/mol

O=C=CCC(=O)[OH:1].[SiH4:2]>>O=C=CCC(=O)[O:1][SiH3:2].[H:3][H:4]
broken O1–H3, Si2–H4; formed O1–Si2, H3–H4
Ea = 48.1 ± 0.6 kcal/mol   ΔE = -14.3 ± 0.6 kcal/mol

O=[C:2]=[CH:1]C[C:3](O)=[O:4].[SiH4:5]>>O=[C:2]1[CH2:1]C[C:3](O)([SiH3:5])[O:4]1
broken Si5–H6; formed C1–H6, C2–O4, C3–Si5
Ea = 48.8 ± 0.6 kcal/mol   ΔE = -29.6 ± 0.6 kcal/mol

* * *

CC(C1CCC1)=[C:1]=[O:2].C[SH:3]>>C/C(C1CCC1)=[C:1](/[OH:2])[S:3]C
broken S3–H4; formed C1–S3, O2–H4
Ea = 30.1 ± 0.7 kcal/mol   ΔE = -17.1 ± 0.7 kcal/mol

C[C:1](C1CCC1)=[C:2]=O.C[SH:3]>>C[CH:1](C1CCC1)[C:2](=O)[S:3]C
broken S3–H4; formed C1–H4, C2–S3
Ea = 33.4 ± 0.7 kcal/mol   ΔE = -37.7 ± 0.7 kcal/mol

C[C:1](C1CCC1)=[C:2]=O.S[CH3:3]>>C[CH:1](C1CCC1)[C:2](=O)[CH2:3]S
broken C3–H4; formed C1–H4, C2–C3
Ea = 65.8 ± 2.1 kcal/mol   ΔE = -28.3 ± 0.7 kcal/mol